Calculated barriers (gas phase, electronic energies; relative to separate molecules; closed-shell steps only)

From NC[C@H](O)[C@@H](O)C[C@@H]1CO1
→ NC[C@H](O)[C@@H](O)CCC=O: barrier 63.8 ± 2.1 kcal/mol
→ CC(=O)C[C@H](O)[C@@H](O)CN: barrier 64.6 ± 2.2 kcal/mol
→ NC/C=C(/O)CC1CO1.O: barrier 77.2 ± 0.7 kcal/mol  (loss of water)
→ NCCO.O=CCC1CO1: barrier 85.5 ± 0.7 kcal/mol
From CCC1=CSN(CC)NC1
→ C=C(C=S)CC.CCN=N: barrier 36.2 ± 0.7 kcal/mol  (retro-[4+2] cycloaddition)
→ C/C=N\NCC(C=S)CC: barrier 40.9 ± 0.7 kcal/mol
→ CC/N=N/CC(C=S)CC: barrier 43.3 ± 0.7 kcal/mol
→ C/C=N/NC/C(=C\S)CC: barrier 72.4 ± 0.7 kcal/mol
→ CCC12CCN(NC1)SC2: barrier 110.0 ± 0.7 kcal/mol
From C/C=C(\Br)ON.CC#CC(C)=N
→ C=C=C(C(C)=N)[C@H](C)[C@@H](Br)ON: barrier 36.5 ± 0.9 kcal/mol  (addition)
From CCC(C)(NN)N(C)C
→ CC/C(C)=N\N.CNC: barrier 61.1 ± 0.6 kcal/mol  (loss of dimethylamine)
→ C/C(=N\N)N(C)C.CC: barrier 78.6 ± 0.7 kcal/mol  (loss of ethane)
→ C=C(CC)NN.CNC: barrier 78.9 ± 2.1 kcal/mol  (loss of dimethylamine)
From FC1=CN=CC1
→ FC1=CCN=C1: barrier 28.7 ± 0.4 kcal/mol  ([1,5] hydrogen shift)
→ FC1C=CN=C1: barrier 34.4 ± 0.4 kcal/mol  ([1,5] hydrogen shift)
From OC(=C=C1CS1)CCCl
→ O=C(C#CCS)CCCl: barrier 27.1 ± 0.6 kcal/mol
→ O/C(C#CCS)=C\CCl: barrier 37.3 ± 0.6 kcal/mol
→ O=C(/C=C1/CS1)CCCl: barrier 40.0 ± 0.6 kcal/mol  ([1,3] hydrogen shift)
→ C=[S+][C-]=C=C(O)CCCl: barrier 43.9 ± 2.1 kcal/mol  (ring opening)
→ CSC#CC(=O)CCCl: barrier 55.0 ± 0.6 kcal/mol
From O=NC(=S)C1CON1
→ C1=NOC1.ON=C=S: barrier 23.4 ± 0.6 kcal/mol
→ C1=NOC1.[O-]N=C=[SH+]: barrier 25.9 ± 0.6 kcal/mol
→ O=N/C(S)=C1/CON1: barrier 52.8 ± 2.1 kcal/mol  ([1,3] hydrogen shift)
→ N=C(CO)C(=S)N=O: barrier 71.5 ± 2.1 kcal/mol
From C/N=C(\Cl)C(O)NC
→ C/N=C(\Cl)C=O.CN: barrier 36.8 ± 0.6 kcal/mol  (loss of methylamine)
→ CN[C@H]1O[C@@]1(Cl)NC: barrier 43.1 ± 0.6 kcal/mol
→ C/N=C(\O)C(Cl)NC: barrier 49.8 ± 0.6 kcal/mol
→ C/N=C(Cl)/C=N/C.O: barrier 59.4 ± 0.6 kcal/mol  (loss of water)
→ C/N=C1/C(O)N1C.Cl: barrier 64.0 ± 0.6 kcal/mol  (loss of hydrogen chloride)
From CC#CC[C@H](O)[C@H](O)Cl
→ CC#CCC(O)C=O.Cl: barrier 40.1 ± 0.6 kcal/mol  (loss of hydrogen chloride)
→ C=C=CC.O=CC(O)Cl: barrier 52.1 ± 0.6 kcal/mol
→ CC#CC/C(O)=C\O.Cl: barrier 52.2 ± 0.6 kcal/mol  (loss of hydrogen chloride)
→ C/C=C1\C[C@H](O)[C@@H](Cl)O1: barrier 61.2 ± 0.7 kcal/mol
→ CC#C/C=C/C(O)Cl.O: barrier 75.5 ± 0.6 kcal/mol  (loss of water)
→ C/C=C1\C[C@@H]([C@H](O)Cl)O1: barrier 75.5 ± 0.7 kcal/mol
From CCN1CSC(S)=C1F
→ CCN1CS[C@H]2S[C@]21F: barrier 40.8 ± 0.6 kcal/mol
→ C=C.FC1=NCSC1S: barrier 50.1 ± 0.6 kcal/mol  (loss of ethylene)
→ CCN1C[SH+]C([S-])=C1F: barrier 53.5 ± 0.7 kcal/mol  ([1,3] hydrogen shift)
→ CC[N+]1=C=C([S-])SC1.F: barrier 53.7 ± 0.7 kcal/mol  (loss of hydrogen fluoride)
→ CC[N+]1=CSC(S)[C-]1F: barrier 61.9 ± 0.6 kcal/mol  (hydrogen shift)
From CCC/C(C)=C/C(C)NN
→ C.C=C(/C=C\NN)CCC: barrier 84.5 ± 0.7 kcal/mol  (loss of methane)
→ CCC[C@]1(C)C[C@@H](C)NN1: barrier 99.1 ± 0.7 kcal/mol
→ CC#CC(C)NN.CCC: barrier 115.8 ± 0.7 kcal/mol
From CN1CC(N)C=NC1=S
→ CN1CC2(N)CN2C1=S: barrier 48.2 ± 0.6 kcal/mol
→ C=[N+](C)/C([S-])=N\C=C\N: barrier 51.6 ± 0.6 kcal/mol  (ring opening)
→ C[NH+]1CC(N)=CN=C1[S-]: barrier 52.6 ± 0.6 kcal/mol  (hydrogen shift)
→ C[N+]1=CC(N)CN=C1[S-]: barrier 53.8 ± 0.6 kcal/mol  (hydrogen shift)
→ Cn1cccnc1=S.N: barrier 60.2 ± 0.6 kcal/mol  (loss of ammonia)
→ CNCC1C=NC(=S)N1: barrier 63.1 ± 0.6 kcal/mol
→ CN1C[C@H]2N[C@H]2NC1=S: barrier 63.6 ± 0.6 kcal/mol
→ CN1CC(N)=CN=C1S: barrier 68.0 ± 0.7 kcal/mol  ([1,5] hydrogen shift)